Calculated reactions, lowest barriers found (electronic energies, gas phase; reactants and products apart; closed-shell steps only)

C[C@H]1O[C@@H]1F

| product | reaction energy (kcal/mol) | barrier (kcal/mol) |
|---|---|---|
| CC(F)C=O | -15 ± 1 | 55 ± 1 |
| C=CC(O)F | -11 ± 1 | 61 ± 1 |
| CC(=O)CF | -19 ± 1 | 66 ± 2 |


C/C=C(\CF)B(C)O

| product | reaction energy (kcal/mol) | barrier (kcal/mol) |
|---|---|---|
| C=C=CC.CB(O)F | -10 ± 1 | 39 ± 1 |
| C=CC(=C)B(C)O.F | 11 ± 1 | 58 ± 1 |
| CCC1(CF)OB1C | 23 ± 1 | 67 ± 1 |
| CBO.CC=C=CF | 49 ± 1 | 71 ± 1 |


C[C@H](CCl)C[C@@H](Br)C=O

| product | reaction energy (kcal/mol) | barrier (kcal/mol) |
|---|---|---|
| Br.CC(/C=C/C=O)CCl | 17 ± 1 | 59 ± 1 |
| C=C(C)CC(Br)C=O.Cl | 18 ± 1 | 63 ± 1 |
| C=C(C)CCl.O/C=C\Br | 31 ± 1 | 66 ± 1 |
| CC(CCl)C/C(Br)=C\O | 9 ± 1 | 73 ± 1 |
| O[C@H]1C[C@H](CCl)C[C@H]1Br | -8 ± 1 | 83 ± 1 |


C=C(C)NC(=C)CC

| product | reaction energy (kcal/mol) | barrier (kcal/mol) |
|---|---|---|
| C=C(CC)N=C(C)C | -5 ± 1 | 61 ± 1 |
| C=C(C)/N=C(/C)CC | -4 ± 1 | 61 ± 1 |
| C#CCC.CC(C)=N | 29 ± 1 | 67 ± 1 |
| CCC1=NC(C)CC1 | -22 ± 1 | 75 ± 1 |
| C=C1CCC(C)(C)N1 | -17 ± 1 | 91 ± 1 |


CC#COOC

| product | reaction energy (kcal/mol) | barrier (kcal/mol) |
|---|---|---|
| C=O.CC=C=O | -76 ± 1 | 4 ± 1 |


C[C@H](F)C1=NC[C@@H]1N

| product | reaction energy (kcal/mol) | barrier (kcal/mol) |
|---|---|---|
| C=N/C(=C/N)C(C)F | -6 ± 1 | 26 ± 1 |
| C=CN.CC(F)C#N | -2 ± 1 | 54 ± 2 |
| C=CC1=NCC1N.F | 11 ± 1 | 61 ± 1 |
| C[C@H](F)[C@@H]1N2C[C@@]12N | 19 ± 1 | 68 ± 1 |
| C[C@H](F)[C@@]12NC[C@@H]1N2 | 17 ± 1 | 76 ± 1 |
| C/C=C1\N=CC1N.F | 15 ± 1 | 85 ± 1 |
| C/N=C(\C=N)C(C)F | -5 ± 1 | 89 ± 1 |


CC(=O)/N=C(\F)N(C)C

| product | reaction energy (kcal/mol) | barrier (kcal/mol) |
|---|---|---|
| C=C(O)/N=C(\F)N(C)C | 17 ± 1 | 70 ± 1 |
| C=C=O.CN(C)C(=N)F | 30 ± 1 | 72 ± 1 |
| C/N=C(\F)N(C)C(C)=O | -1 ± 1 | 76 ± 1 |
| CN(C)C(F)/N=C1\CO1 | 47 ± 1 | 86 ± 1 |
| CF.CN=C=NC(C)=O | 25 ± 1 | 95 ± 1 |


CC[C@H]1O[C@H]1C#N

| product | reaction energy (kcal/mol) | barrier (kcal/mol) |
|---|---|---|
| CCC(=O)CC#N | -28 ± 1 | 56 ± 2 |
| C/C=C/C(O)C#N | -10 ± 1 | 62 ± 1 |
| C/C=C\OC=C=N | 28 ± 1 | 64 ± 1 |
| C/C=C\C(O)C#N | -8 ± 1 | 65 ± 1 |
| CCCC(=O)C#N | -21 ± 1 | 68 ± 2 |


Cc1nnon1.Clc1nnn[nH]1

| product | reaction energy (kcal/mol) | barrier (kcal/mol) |
|---|---|---|
| Cc1nnon1.Clc1nn[nH]n1 | -3 ± 1 | 34 ± 1 |
| C=C1N=NON1C1(Cl)NN=NN1 | 33 ± 1 | 51 ± 1 |


CC(=S)N1N=CO1

| product | reaction energy (kcal/mol) | barrier (kcal/mol) |
|---|---|---|
| CC(=S)/N=N/C=O | -36 ± 1 | 15 ± 1 |
| CC(=S)/N=N\C=O | -32 ± 1 | 18 ± 2 |


CC(=C=S)C1=C(F)CC(=N)O1

| product | reaction energy (kcal/mol) | barrier (kcal/mol) |
|---|---|---|
| CC(=C=S)/C(O)=C(\F)CC#N | 3 ± 1 | 57 ± 1 |
| CC(=C=S)C(=O)C(F)C=C=N | 12 ± 1 | 68 ± 1 |
| CC(=C=S)C(=O)/C(F)=C\C=N | 3 ± 1 | 69 ± 1 |
| CC(=C=S)c1oc(N)cc1F | -4 ± 1 | 75 ± 1 |


C=C1CCNSB1N

| product | reaction energy (kcal/mol) | barrier (kcal/mol) |
|---|---|---|
| C=NSB(N)C(=C)C | 14 ± 1 | 52 ± 1 |
| C=CC(=C)B(N)SN | 8 ± 1 | 67 ± 1 |
| CC12CCNSB1N2 | 46 ± 1 | 73 ± 1 |
| CC12CCN1SB2N | 23 ± 1 | 86 ± 1 |